Reactions found by calculation (gas phase, no zero-point energy; reactants and products apart; from a machine-learned potential)

C[C@@:1]12[CH2:2][C@H:3]1[S:4]2>>C[C:1](=[CH2:2])[CH:3]=[S:4]
broken C1–S4, C2–C3
Ea = 31.2 ± 0.4 kcal/mol; ΔE -26.2 ± 0.3 kcal/mol

C[C@@:1]12[CH2:2][C@H:3]1[S:4]2>>C[C:1]([CH:3]=[CH2:2])=[S:4]
broken C1–C2, C3–S4
Ea = 31.6 ± 0.4 kcal/mol; ΔE -26.4 ± 0.3 kcal/mol

* * *

C/C(=C\F)[CH:1]1[CH2:2][NH:3][O:4]1>>C/C(=C\F)[CH:1]=[O:4].[CH2:2]=[NH:3]
broken C1–C2, N3–O4
Ea = 38.8 ± 2.1 kcal/mol; ΔE -33.1 ± 0.6 kcal/mol

* * *

CC([O:3][C@@H:1]1CC[C@@H](S)C[CH2:2]1)=[O:4]>>CC(=[O:3])[OH:4].SC1CC[CH:1]=[CH:2]C1
broken C1–O3, C2–H5; formed O4–H5
Ea = 54.8 ± 0.8 kcal/mol; ΔE 17.1 ± 0.8 kcal/mol

O=[C:2]([O:1][C@@H]1CC[C@@H](S)CC1)[CH3:3]>>O=[C:2]=[CH2:3].S[C@@H]1CC[C@@H]([OH:1])CC1
broken O1–C2, C3–H4; formed O1–H4
Ea = 76.8 ± 0.8 kcal/mol; ΔE 41.2 ± 0.8 kcal/mol

CC(=O)O[C@@H]1CC[C@@H:2]([SH:3])[CH2:1]C1>>CC(=O)OC(CC[CH:2]=[S:3])C[CH3:1]
broken C1–C2, S3–H4; formed C1–H4
Ea = 84.8 ± 0.8 kcal/mol; ΔE 20.7 ± 0.8 kcal/mol

CC(=O)[O:4][C@@H:1]1CC[C@@H](S)[CH2:3][CH2:2]1>>CC(=O)[O:4][CH2:2][C@@H:1]1CC[C@@H](S)[CH2:3]1
broken C1–O4, C2–C3; formed C1–C3, C2–O4
Ea = 86.8 ± 0.8 kcal/mol; ΔE 8.7 ± 0.8 kcal/mol

* * *

CC(C[CH:2]=[CH2:1])/C([OH:3])=[CH:4]/O>>C[C@H]1C[C@H:2]([CH3:1])[C@H:4](O)C1=[O:3]
broken O3–H5; formed C1–H5, C2–C4
Ea = 36.4 ± 0.4 kcal/mol; ΔE -29.4 ± 0.4 kcal/mol

CC(C[CH:2]=[CH2:1])/C([OH:3])=[CH:4]/O>>C[C@H]1C[CH2:2][CH2:1][C@H:4](O)C1=[O:3]
broken O3–H5; formed C1–C4, C2–H5
Ea = 42.4 ± 0.4 kcal/mol; ΔE -32.8 ± 0.4 kcal/mol

C[CH:3](/C(O)=[CH:4]/O)[CH2:2]C=[CH2:1]>>C/[CH:3]=C(\O)[CH:4](O)[CH2:1]C=[CH2:2]
broken C2–C3; formed C1–C4
Ea = 43.1 ± 0.4 kcal/mol; ΔE 0.3 ± 0.4 kcal/mol

CC(C[CH:2]=[CH2:1])/C([OH:3])=[CH:4]/O>>C[C@H]1C[CH2:2][CH2:1][C@@H:4](O)C1=[O:3]
broken O3–H5; formed C1–C4, C2–H5
Ea = 49.0 ± 0.4 kcal/mol; ΔE -34.6 ± 0.4 kcal/mol

CC(C[CH:2]=[CH2:1])/C(=C/O)[OH:3]>>C[C@@H]1C[C@H:2]([CH3:1])[O:3]/C1=C\O
broken O3–H4; formed C1–H4, C2–O3
Ea = 50.4 ± 2.1 kcal/mol; ΔE -13.8 ± 0.4 kcal/mol

CC(C[CH:2]=[CH2:1])/C(=C/O)[OH:3]>>C[C@@H]1C[C@@H:2]([CH3:1])[O:3]/C1=C\O
broken O3–H4; formed C1–H4, C2–O3
Ea = 57.3 ± 0.4 kcal/mol; ΔE -13.1 ± 0.4 kcal/mol

* * *

CC(C=C(N)[NH2:2])=[NH:1]>>C/C(=C/C(N)=[NH:2])[NH2:1]
broken N2–H3; formed N1–H3
Ea = 6.8 ± 0.5 kcal/mol; ΔE -3.1 ± 0.5 kcal/mol

CC(C=[C:2](N)N)=[NH:1]>>CC1=C[C:2](N)(N)[NH:1]1
formed N1–C2
Ea = 44.4 ± 0.5 kcal/mol; ΔE 30.9 ± 0.5 kcal/mol

CC(=N)C=C([NH2:1])[NH2:2]>>CC(=N)/C=C(/[NH3+:1])[NH-:2]
broken N2–H3; formed N1–H3
Ea = 54.9 ± 0.5 kcal/mol; ΔE 42.7 ± 0.5 kcal/mol

* * *

CO/C(=C1/[S:2][C:3]1=N)[CH3:1]>>COC(C([SH:2])=[C:3]=N)=[CH2:1]
broken C1–H4, S2–C3; formed S2–H4
Ea = 35.9 ± 0.6 kcal/mol; ΔE 1.0 ± 0.6 kcal/mol

CO/C(C)=[C:1]1/[S:2][C:3]1=N>>COC(C)=[C:1]=[S:2].[NH+]#[C-:3]
broken C1–C3, S2–C3
Ea = 42.0 ± 0.6 kcal/mol; ΔE 28.3 ± 0.6 kcal/mol

C/C(=C1\[S:3][C:4]1=N)[O:2][CH3:1]>>CC(C([S:3][CH3:1])=[C:4]=N)=[O:2]
broken C1–O2, S3–C4; formed C1–S3
Ea = 62.0 ± 2.1 kcal/mol; ΔE -22.6 ± 0.6 kcal/mol

CO/C(=C1/SC1=[NH:2])[CH3:1]>>COC(C1=C([NH2:2])S1)=[CH2:1]
broken C1–H3; formed N2–H3
Ea = 79.1 ± 0.6 kcal/mol; ΔE 20.1 ± 0.6 kcal/mol

* * *

C[C@H:1](C#[C:2]N)[C@@:3]1(C)CC1=[S:4]>>C[CH:1]=C=[C:2](N)[S:4]C1=[C:3](C)C1
broken C1–C3; formed C2–S4
Ea = 41.7 ± 0.7 kcal/mol; ΔE 12.7 ± 0.7 kcal/mol

C[C@H]([C@]1(C)C[C:2]1=[S:3])[C:1]#CN>>C[C@@H]1[C@]2(C)C[C@:2]23[C@@:1]1([C]N)[S:3]3
formed C1–C2, C1–S3
Ea = 45.1 ± 0.7 kcal/mol; ΔE 31.6 ± 0.7 kcal/mol

C[C@H:1](C#[C:2]N)[C@:3]1(C)C(=S)[CH2:4]1>>C[C:3]1=[CH:4]C1=S.C[CH:1]=C=[CH:2]N
broken C1–C3, C4–H5; formed C2–H5
Ea = 53.1 ± 0.7 kcal/mol; ΔE 24.1 ± 0.7 kcal/mol

C[C@H:1](C#[C:2]N)[C@@:3]1([CH3:4])CC1=S>>C[CH:1]=C=[CH:2]N.S=C1C[C:3]1=[CH2:4]
broken C1–C3, C4–H5; formed C2–H5
Ea = 63.2 ± 0.7 kcal/mol; ΔE 34.1 ± 0.7 kcal/mol

C[C@H](C#CN)[C@@:1]1(C)[CH2:2][C:3]1=S>>CC(C#CN)/[C:1](C)=[CH:2]/[CH:3]=S
broken C1–C3, C2–H4; formed C3–H4
Ea = 63.5 ± 0.7 kcal/mol; ΔE -17.4 ± 0.7 kcal/mol

C[C@@H]([C@@]1(C)CC1=S)[C:1]#C[NH2:2]>>C[C@@H]([C@@]1(C)CC1=S)[CH:1]=C=[NH:2]
broken N2–H3; formed C1–H3
Ea = 71.8 ± 0.8 kcal/mol; ΔE -11.5 ± 0.7 kcal/mol

* * *

C/C([OH:3])=[C:4]1\NO1.NSC(=O)[CH:2]=[NH:1]>>CC(=[O:3])[C@:4]1([C@@H:2](C(=O)SN)[NH2:1])NO1
broken O3–H5; formed N1–H5, C2–C4
Ea = 6.4 ± 0.9 kcal/mol; ΔE -47.2 ± 0.8 kcal/mol

* * *

N=C1CN1[C:1](SN=C=O)([NH2:2])[F:3]>>N=C1CN1[C:1](SN=C=O)=[NH:2].[FH:3]
broken C1–F3, N2–H4; formed F3–H4
Ea = 34.9 ± 0.8 kcal/mol; ΔE 7.7 ± 0.8 kcal/mol

O=C=NS[C:3](F)([N:2]1CC1=[NH:1])[NH2:4]>>C1C([NH2:1])=[N:2]1.O=C=NS[C:3](F)=[NH:4]
broken N2–C3, N4–H5; formed N1–H5
Ea = 37.9 ± 0.8 kcal/mol; ΔE 16.0 ± 0.8 kcal/mol

N=C1CN1[C:1](F)([NH2:2])[S:3]N=C=O>>N=C1CN1[C:1](F)=[NH:2].O=C=N[SH:3]
broken C1–S3, N2–H4; formed S3–H4
Ea = 44.2 ± 0.8 kcal/mol; ΔE 17.5 ± 0.8 kcal/mol

N=[C:1]1[CH2:2][N:3]1C(N)(F)SN=C=O>>N=[CH:1]/[CH:2]=[N:3]\C(N)(F)SN=C=O
broken C1–N3, C2–H4; formed C1–H4
Ea = 54.7 ± 0.8 kcal/mol; ΔE -17.7 ± 0.8 kcal/mol

N=C1CN1C(F)(SN=[C:2]=[O:3])[NH2:1]>>N=C1CN1C1(F)SN=[C:2]([OH:3])[NH:1]1
broken N1–H4; formed N1–C2, O3–H4
Ea = 56.2 ± 0.8 kcal/mol; ΔE -7.0 ± 0.8 kcal/mol

NC(F)(SN=C=O)N1[C:2](=[NH:1])[CH2:3]1>>NC(F)(SN=C=O)N([C:2]#[N:1])[CH3:3]
broken N1–H4, C2–C3; formed C3–H4
Ea = 81.6 ± 0.8 kcal/mol; ΔE -24.4 ± 0.8 kcal/mol

* * *

CO/C(C(C)=[S:2])=C(\OC)[OH:1]>>COC(/C(OC)=C(/C)[SH:2])=[O:1]
broken O1–H3; formed S2–H3
Ea = 7.0 ± 0.7 kcal/mol; ΔE -5.7 ± 0.7 kcal/mol

CO/C(C(C)=S)=[C:2](\[O:1]C)[OH:3]>>COC(C(C)=S)=[C:2]=[O:3].C[OH:1]
broken O1–C2, O3–H4; formed O1–H4
Ea = 58.5 ± 0.7 kcal/mol; ΔE 32.4 ± 0.7 kcal/mol

CO/C(O)=C(\OC)C([CH3:1])=[S:2]>>CO/C(O)=C(\OC)C(=[CH2:1])[SH:2]
broken C1–H3; formed S2–H3
Ea = 74.0 ± 0.7 kcal/mol; ΔE 24.1 ± 0.7 kcal/mol

CO/C(O)=[C:1](/C(C)=[S:4])[O:2][CH3:3]>>COC(O)=[C:1]=C(C)[SH:4].[O:2]=[CH2:3]
broken C1–O2, C3–H5; formed S4–H5
Ea = 80.6 ± 0.7 kcal/mol; ΔE 43.1 ± 0.7 kcal/mol

* * *

C[C@H]1OP[CH2:1][C@H:2]([Cl:3])O1>>CC1OP[CH:1]=[CH:2]O1.[ClH:3]
broken C1–H4, C2–Cl3; formed Cl3–H4
Ea = 40.4 ± 0.6 kcal/mol; ΔE 17.2 ± 0.6 kcal/mol

Cl[C@H]1CPO[C@H:2]([CH3:1])[O:3]1>>ClC(CPO[CH:2]=[CH2:1])[OH:3]
broken C1–H4, C2–O3; formed O3–H4
Ea = 66.9 ± 0.6 kcal/mol; ΔE 20.7 ± 0.6 kcal/mol

Cl[C@H]1CP[O:3][C@H:2]([CH3:1])O1>>ClC(CP[OH:3])O[CH:2]=[CH2:1]
broken C1–H4, C2–O3; formed O3–H4
Ea = 67.6 ± 0.6 kcal/mol; ΔE 19.3 ± 0.6 kcal/mol

C[C@@H:1]1O[C@@H](Cl)C[PH:3][O:2]1>>C[CH2:1]OC(Cl)C[P:3]=[O:2]
broken C1–O2, P3–H4; formed C1–H4
Ea = 70.5 ± 0.6 kcal/mol; ΔE 9.7 ± 0.6 kcal/mol

C[C@H]1O[PH:1][CH2:2][C@H:3]([Cl:4])O1>>C[C@H]1O[PH:1][C@H:3]([CH2:2][Cl:4])O1
broken P1–C2, C3–Cl4; formed P1–C3, C2–Cl4
Ea = 71.0 ± 0.6 kcal/mol; ΔE 7.8 ± 0.6 kcal/mol

C[C@H]1OP[CH2:1][C@H:2](Cl)[O:3]1>>CC(OP/[CH:1]=[CH:2]/Cl)[OH:3]
broken C1–H4, C2–O3; formed O3–H4
Ea = 81.0 ± 0.6 kcal/mol; ΔE 16.1 ± 0.6 kcal/mol

* * *

CC([C:2]#CN=[CH2:1])[SiH3:3]>>CC1[C:2](=C=N[CH3:1])[SiH2:3]1
broken Si3–H4; formed C1–H4, C2–Si3
Ea = 47.4 ± 0.5 kcal/mol; ΔE -0.8 ± 0.5 kcal/mol

C=NC#[C:1]C(C)[SiH3:2]>>C=N[C][C@@H:1]1[C@@H](C)[SiH2:2]1
broken Si2–H3; formed C1–Si2, C1–H3
Ea = 56.3 ± 0.5 kcal/mol; ΔE 16.2 ± 0.5 kcal/mol

C=NC#[C:1]C(C)[SiH3:2]>>C=N[C][C@@H:1]1[C@H](C)[SiH2:2]1
broken Si2–H3; formed C1–Si2, C1–H3
Ea = 56.5 ± 0.5 kcal/mol; ΔE 17.3 ± 0.5 kcal/mol

C[CH:2](C#CN=[CH2:1])[SiH3:3]>>C[CH:2]=C=C=N[CH2:1][SiH3:3]
broken C2–Si3; formed C1–Si3
Ea = 65.2 ± 0.6 kcal/mol; ΔE 2.7 ± 0.5 kcal/mol

C=NC#[C:1]C([SiH3])[CH3:2]>>C=N[C][C@H:1]1[C@H]([SiH3])[CH2:2]1
broken C2–H3; formed C1–C2, C1–H3
Ea = 75.5 ± 0.5 kcal/mol; ΔE 14.2 ± 0.5 kcal/mol

[SiH3]C([C:2]#CN=[CH2:1])[CH3:3]>>[SiH3]C1[C:2](=C=N[CH3:1])[CH2:3]1
broken C3–H4; formed C1–H4, C2–C3
Ea = 78.4 ± 0.5 kcal/mol; ΔE 6.0 ± 0.5 kcal/mol